[1,3] hydrogen shift, calculated (electronic energies, gas phase; closed-shell steps only; ±3 kJ/mol)

reaction energy, barrier in kJ/mol
CC1=NC(C)N=C(N)C1 → CC1=NC(C)NC(=N)C1: 15, 197
CS[C@@H](S)[C@H](N)[C@](C)(Cl)CN → CS[C-](S)[C@H]([NH3+])[C@](C)(Cl)CN: 233, 264
CCC(S)OCCC=O → CCC(S)OC/C=C/O: 36, 291
CC/C=C(\N)SN → CC/C=C(\[NH-])[SH+]N: 211, 259
CC1(F)N=C1N → CC1(F)NC1=N: 43, 320
C[C@@H]1OCCN[C@@]1(N)S → C[C@@H]1OCC[NH2+][C@@]1(N)[S-]: 45, 116